Calculated reactions, lowest barriers found (electronic energies, gas phase; from a machine-learned potential, ±0.6 kcal/mol)

**CN=C=C1SC(N)(O)S1**
1. CN=C=C(S)SC(N)=O; activation energy 15.8 kcal/mol, ΔE -24.5 kcal/mol
2. CN=C=C([S-])SC(=[NH2+])O; activation energy 18.6 kcal/mol, ΔE 4.5 kcal/mol